Lowest calculated barriers found (gas phase, no zero-point energy; closed-shell steps only; machine-learned potential, ±3 kJ/mol)

reactant: C#CC(C=O)/C(CC)=N/N
product: C#C[C@H]1/C(=C\C)N(N)[C@@H]1O
reaction energy: +60 kJ/mol
barrier: 238 kJ/mol

reactant: C#CC(C=O)/C(CC)=N/N
product: CC/C(=N\N)C1=C=COC1
reaction energy: +100 kJ/mol
barrier: 239 kJ/mol

reactant: C#CC(C=O)/C(CC)=N/N
product: C#CC(=C/O)/C(CC)=N/N
reaction energy: -35 kJ/mol
barrier: 267 kJ/mol